[1,3] hydrogen shift, calculated (gas phase, electronic energies; closed-shell steps only; from a machine-learned potential, ±0.03 eV)

(barrier, reaction energy; eV)
- C=C(C(=C)N(C)N)C(C)C → [CH-]=C(C(=C)C(C)C)[NH+](C)N: 3.10, 2.73
- C#C[C@@H]1O[C@@H]1S(C)(=O)=O → C#CC1OC1S(=C)(=O)O: 2.79, 1.92
- CCCC#CN(P)C#CO → CCCC#CN([PH-])C=C=[OH+]: 1.96, 0.78
- O=C(O)C(F)C1CC1 → OC(O)=C(F)C1CC1: 3.40, 1.09
- CN1CC1(C)C=N → C[NH+]1CC1(C)[C-]=N: 2.65, 2.50
- CS(=O)C1OC1N → [CH2-][S+](O)C1OC1N: 2.29, 1.33